Calculated relative energies of isomers, eV (gas phase, no zero-point energy; best shapes found; machine-learned potential, ±0.03 eV)

CC1=CO[C@H](O)[C@H]1S  0.00
C/C(=C/O)C(S)C=O  0.33
CC(=C/O)/C(S)=C\O  0.39
C/C(=C/O)[C@H]1S[C@H]1O  0.50
C[C@]1(C=O)[C@@H](O)[C@H]1S  0.70

---

CC(N)(C#N)Oc1ccccc1  0.00
C[C@](N)(C#N)[C@@H]1C=CC=CC1=O  0.51
C[C@]1(C#N)N[C@@H]2C=CC=C[C@H]2O1  1.31
CC(N)=C=NC1C=CC=CC1=O  1.95

---

C[SiH2]n1cc(C)nc1C  0.00
C=C1N=C(C)CN1[SiH2]C  0.94
C=C1CN([SiH2]C)C(=C)N1  1.30
C=C1[N-]C(C)C=[N+]1[SiH2]C  2.81

---

CC(N)(C#N)CN  0.00
CC1(N)CNC1=N  0.65
CC([NH3+])(C#N)[CH-]N  2.94

---

CC(=O)NC(N)(C#N)CC(=O)O  0.00
C/C(O)=N/C(N)(C#N)CC(=O)O  0.50
C[C@]1(O)N[C@@](N)(C#N)C=C(O)O1  1.37
C/C([O-])=N/C([NH3+])(C#N)CC(=O)O  1.39

---

CC(=O)NCC(N)C#N  0.00
C/C(O)=N\CC(N)C#N  0.60
C=C(O)NCC(N)C#N  1.14
CC(=O)N[CH-]C([NH3+])C#N  2.29